Calculated barriers (gas phase, no zero-point energy; relative to separate molecules; closed-shell steps only; from a machine-learned potential)

OC(/C=C/S)C([NH2:1])=[O:2] → OC(/C=C/S)C(=[NH:1])[OH:2] ([1,3] hydrogen shift): broken N1–H3; formed O2–H3; barrier 49.2 ± 0.6 kcal/mol

O=[C:3]([CH:2](O)/C=[CH:1]/S)[NH2:4] → O/[CH:2]=C/[CH2:1]S.O=[C:3]=[NH:4] (loss of isocyanic acid): broken C2–C3, N4–H5; formed C1–H5; barrier 58.3 ± 0.6 kcal/mol

NC([CH:1](O)/C=C/S)=[O:2] → N/C(=[C:1](O)/C=C/S)[OH:2] ([1,3] hydrogen shift): broken C1–H3; formed O2–H3; barrier 70.8 ± 0.6 kcal/mol

O=[C:2]([CH:1](O)/C=C/S)[NH2:3] → O=[C:2]=[NH:3].O[CH2:1]/C=C/S (loss of isocyanic acid): broken C1–C2, N3–H4; formed C1–H4; barrier 101.3 ± 0.6 kcal/mol

COC(=O)[CH:1](O)/C=C\[CH:2](F)[F:3] → COC(=O)/[C:1](O)=C/C=[CH:2]/F.[FH:3] (loss of hydrogen fluoride): broken C1–H4, C2–F3; formed F3–H4; barrier 62.9 ± 0.8 kcal/mol

COC([CH:1](O)/C=C\C(F)F)=[O:2] → CO/C(=[C:1](O)/C=C\C(F)F)[OH:2] ([1,3] hydrogen shift): broken C1–H3; formed O2–H3; barrier 71.4 ± 0.8 kcal/mol

COC(=O)[CH:1](O)/C=C\[CH:2](F)[F:3] → COC(=O)/[C:1](O)=C\C=[CH:2]\F.[FH:3] (loss of hydrogen fluoride): broken C1–H4, C2–F3; formed F3–H4; barrier 73.0 ± 0.8 kcal/mol

COC(=O)C(/[CH:2]=[CH:1]\C(F)F)[OH:3] → COC(=O)[C@@H]1[C@@H:2]([CH2:1]C(F)F)[O:3]1 (rearrangement): broken O3–H4; formed C1–H4, C2–O3; barrier 74.6 ± 0.8 kcal/mol

CO[C:3](=O)[CH:1](O)/C=C\[CH:2](F)F → CO[CH:3]=O.O/[CH:1]=C\C=[C:2](F)F (fragmentation): broken C1–C3, C2–H4; formed C3–H4; barrier 76.0 ± 0.8 kcal/mol

FC[C:1]1([CH2:2][F:3])CC[S:4]1 → FC[C:1]1([F:3])CC[S:4][CH2:2]1 (rearrangement): broken C1–S4, C2–F3; formed C1–F3, C2–S4; barrier 51.9 ± 0.6 kcal/mol

FC[C:2]1([CH2:1]F)CC[S:3]1 → FC/[C:2](CC[SH:3])=[CH:1]\F (rearrangement): broken C1–H4, C2–S3; formed S3–H4; barrier 56.2 ± 2.1 kcal/mol

FC[C:1]1(CF)[CH2:2]C[S:3]1 → FC[C:1](CF)=[CH:2]C[SH:3] (rearrangement): broken C1–S3, C2–H4; formed S3–H4; barrier 62.2 ± 2.1 kcal/mol

FC[C:1]1([CH2:2][F:3])SC[CH2:4]1 → FC[C:1](SC[CH2:4][F:3])=[CH2:2] (rearrangement): broken C1–C4, C2–F3; formed F3–C4; barrier 88.6 ± 0.6 kcal/mol

CC(=O)[CH:2](C=[CH2:1])[S:3]C#[N:4] → CC(=O)/[CH:2]=C/[CH2:1][N:4]=C=[S:3] ([3,3] sigmatropic shift): broken C2–S3; formed C1–N4; barrier 23.5 ± 0.7 kcal/mol

C=[CH:1][CH:2](C(C)=O)[S:3]C#[N:4] → C(=[S:3])=[NH:4].C=[C:1]=[CH:2]C(C)=O (fragmentation): broken C1–H5, C2–S3; formed N4–H5; barrier 56.2 ± 0.6 kcal/mol

C=C[CH:1](SC#N)C(C)=[O:2] → C=C/[C:1](SC#N)=C(/C)[OH:2] ([1,3] hydrogen shift): broken C1–H3; formed O2–H3; barrier 64.6 ± 0.6 kcal/mol

N#CS[CH:2](C=[CH2:1])[C:3](=O)[CH3:4] → N#CS/[CH:2]=C/[CH3:1].O=[C:3]=[CH2:4] (loss of ketene): broken C2–C3, C4–H5; formed C1–H5; barrier 69.9 ± 0.6 kcal/mol

CC#CC1[BH2-:1][SH+:2]1 → CC#CC1[BH:1][S:2]1.[H:3][H:4] (loss of hydrogen): broken B1–H3, S2–H4; formed H3–H4; barrier 27.6 ± 0.4 kcal/mol

CC#C[CH:2]1[BH2-:1][SH+:3]1 → CC#C[CH2:2][BH:1][SH:3] (rearrangement): broken B1–H4, C2–S3; formed C2–H4; barrier 27.7 ± 0.5 kcal/mol

CC#C[CH:2]1[BH2-:1][SH+:3]1 → CC#C[CH2:2][S:3][BH2:1] (rearrangement): broken B1–C2, B1–H4, S3–H5; formed B1–H5, C2–H4; barrier 34.0 ± 0.5 kcal/mol

C[C:3]#[C:2]C1[BH2-][SH+:1]1 → C/[CH:3]=[C:2]1\C2[BH2-][S+:1]21 (rearrangement): broken S1–H4; formed S1–C2, C3–H4; barrier 44.6 ± 0.4 kcal/mol

[BH2-]1[CH:1](C#C[CH3:3])[SH+:2]1 → [BH2-]([CH:1]=C=C=[CH2:3])[SH2+:2] (rearrangement): broken C1–S2, C3–H4; formed S2–H4; barrier 55.7 ± 0.4 kcal/mol

C1C[C:1]2=[C:2](C2)N1.O/[N:3]=C1\CN[NH:4]1 → O[N:3](C1=[N:4]NC1)[C@:2]12C[C@H:1]1CCN2 (addition): broken N4–H5; formed C1–H5, C2–N3; barrier 3.6 ± 0.9 kcal/mol